[1,5] shift of a group, calculated barrier and reaction energy (gas phase, electronic energies; closed-shell steps only; from a machine-learned potential)

barrier, reaction energy in kcal/mol
C=CC1=CC(Cl)C=C1 | C=CC1=CC=CC1Cl | 34.6 ± 0.6 | -0.7 ± 0.6
C=C(O)/N=C1\CC1C | C/C=C1\CCC(O)=N1 | 34.7 ± 2.1 | -49.4 ± 0.6
C=N/C(Cl)=C(/C)N(N)[SiH3] | CC(=N\N)/C(Cl)=N\C[SiH3] | 36.4 ± 0.7 | +1.6 ± 0.6
C#CCC/N=C(/[O-])OC | [CH-]=C(CCN=C=O)OC | 36.8 ± 0.6 | +25.1 ± 0.7
CC1C=CC=C1O | CC1C=CC(O)=C1 | 51.4 ± 0.3 | -0.3 ± 0.3
NC1=NN=C(F)C1O | NC1(O)C=C(F)N=N1 | 53.0 ± 0.6 | +8.8 ± 0.6
CC1=NC(O)CC=C1 | CC1=CC(O)CC=N1 | 55.6 ± 0.6 | +5.6 ± 0.6
NC#CC1=C(CO)CO1 | C=C1COC1=C=C(N)O | 56.5 ± 0.7 | -13.1 ± 0.6
C=C/C=C(/C)CO | C=C(C)/C=C\CO | 58.6 ± 0.3 | +2.7 ± 0.3
CC1CC(Br)=NC=C1S | CC1(Br)CC=C(S)C=N1 | 62.6 ± 0.6 | +0.6 ± 0.6
CC(C)/C=C/[N+](=O)OC(C)(C)C | C/C=C\C=[N+](/OC)OC(C)(C)C | 69.2 ± 0.8 | +2.2 ± 0.8
CC(=O)/C=N\C(C)F | CO/C(C)=C\N=C\F | 70.4 ± 0.6 | +15.4 ± 0.6